Ring opening, calculated barrier and reaction energy (gas phase, no zero-point energy; machine-learned potential)

barrier, reaction energy in kcal/mol
C#CC(=O)C1NS1 → C#CC(=O)/C=[NH+]\[S-]: 30.8 ± 2.1, +2.6 ± 0.5
CNC1NO1 → CN/C=[NH+]/[O-]: 29.9 ± 0.3, -0.3 ± 0.3
N#CCC1(O)C=CN1 → N#CC/C(O)=C/C=N: 31.8 ± 0.6, -28.8 ± 0.6
C=C1SN=C=C2OCC12 → C=C([S-])C1C[O+]=C1C#N: 4.9 ± 2.1, -6.8 ± 2.1
CNC1=[N+]=C=C1[O-] → [C-]#[N+]C(=C=O)NC: 14.6 ± 0.5, -17.4 ± 0.5
CNC1=[N+]=C=C1[O-] → C[NH+]=C=C([O-])C#N: 15.5 ± 0.5, -21.8 ± 0.5
C[C@@H](F)O[C@H]1C=CO1 → CC(F)O/C=C/C=O: 15.5 ± 0.6, -26.1 ± 0.6
CC1=NC(NCN)C1=O → CC(=C=O)/N=C/NCN: 26.1 ± 0.6, -3.4 ± 0.6
CO[C@@H]([SiH3])C1=CC[C@H]1C → C=C/C(=C\C)C([SiH3])OC: 41.2 ± 0.7, -8.1 ± 0.6